Lowest calculated barriers found (gas phase, no zero-point energy; products apart; from a machine-learned potential, ±0.7 kcal/mol)

reactant: C[C@H]1CC[C@H](O)O[C@]1(C)F
product: C[C@@H](CCC=O)[C@](C)(O)F
reaction energy: +6.3 kcal/mol
barrier: 48.1 kcal/mol

reactant: C[C@H]1CC[C@H](O)O[C@]1(C)F
product: C[C@H]1CC=CO[C@]1(C)F.O
reaction energy: +15.8 kcal/mol
barrier: 71.5 kcal/mol

reactant: C[C@H]1CC[C@H](O)O[C@]1(C)F
product: C=C(F)C(C)CCC(O)O
reaction energy: +20.8 kcal/mol
barrier: 74.9 kcal/mol

reactant: C[C@H]1CC[C@H](O)O[C@]1(C)F
product: C[C@@H](C/C=C\O)[C@](C)(O)F
reaction energy: +15.4 kcal/mol
barrier: 77.5 kcal/mol

reactant: C[C@H]1CC[C@H](O)O[C@]1(C)F
product: CC[C@H](C)[C@@](C)(F)OC=O
reaction energy: +4.5 kcal/mol
barrier: 89.7 kcal/mol